Calculated reaction path (gas phase, electronic energies; ±0.6 kcal/mol)

C#CCC(F)(S)PO → C#CCC(=[SH+])P[O-].F (loss of hydrogen fluoride)

Start (Å)
C 2.473 -0.517 1.602
C 1.314 -0.457 1.278
C -0.081 -0.406 0.856
C -0.259 0.042 -0.594
F 0.202 1.364 -0.676
S 0.582 -0.994 -1.791
P -2.068 0.020 -1.065
O -2.543 1.430 -0.398
H 3.492 -0.560 1.899
H -0.632 0.296 1.486
H -0.541 -1.387 0.971
H 1.590 -1.354 -0.984
H -1.781 0.422 -2.396
H -1.916 2.146 -0.554

Saddle point (Å), 32.6 kcal/mol above the start
C 2.459 -0.823 1.496
C 1.313 -0.563 1.231
C -0.070 -0.287 0.877
C -0.367 -0.225 -0.601
F -0.359 1.976 -0.559
S 0.745 -0.641 -1.764
P -2.131 -0.150 -1.094
O -2.540 1.206 -0.434
H 3.467 -1.037 1.760
H -0.397 0.665 1.293
H -0.721 -1.063 1.291
H 1.771 -0.942 -0.939
H -1.799 0.145 -2.450
H -1.538 1.782 -0.472

Product (Å), 6.4 kcal/mol from the start
C 2.278 -1.072 1.438
C 1.530 -0.275 0.930
C 0.616 0.654 0.265
C -0.011 0.006 -0.945
F -2.247 1.682 1.792
S 0.976 -0.576 -2.280
P -1.626 -0.216 -1.141
O -2.771 0.281 -0.353
H 2.937 -1.759 1.908
H 1.171 1.536 -0.059
H -0.154 0.987 0.962
H 1.610 -1.543 -1.598
H -1.905 -0.865 -2.340
H -2.569 1.202 1.055

Bond lengths, start to saddle to product (Å; atoms in order): C4-F5 1.40, 2.20, 3.91; O8-H14 0.96, 1.16, 1.70; F5-H14 2.26, 1.20, 0.94


C=C(S)C(=O)C(=O)OC → COC(=O)C1(O)CC1=S

Start (Å)
C -1.103 1.045 -1.722
C -0.793 -0.259 -1.756
S -1.400 -1.341 -2.993
C 0.070 -0.869 -0.714
O 0.349 -2.047 -0.684
C 0.660 0.040 0.364
O 1.374 0.980 0.130
O 0.323 -0.392 1.573
C 0.914 0.348 2.654
H -0.679 1.691 -0.969
H -1.759 1.487 -2.457
H -0.849 -2.431 -2.441
H 0.577 1.380 2.628
H 0.579 -0.148 3.557
H 1.997 0.319 2.573

Saddle point (Å), 37.4 kcal/mol above the start
C -1.198 0.927 -1.613
C -0.483 -0.175 -2.138
S -0.700 -1.160 -3.429
C -0.298 -0.576 -0.776
O -0.709 -1.785 -0.405
C 0.528 0.153 0.243
O 1.221 1.107 -0.003
O 0.408 -0.416 1.437
C 1.202 0.199 2.462
H -0.707 1.687 -1.027
H -2.224 1.079 -1.926
H -0.944 -2.251 -1.230
H 0.940 1.248 2.561
H 0.970 -0.347 3.369
H 2.257 0.111 2.217

Product (Å), 25.4 kcal/mol from the start
C -1.468 0.974 -1.450
C -0.649 -0.070 -2.058
S -0.057 -0.818 -3.332
C -0.846 -0.104 -0.576
O -1.716 -1.046 -0.054
C 0.331 0.302 0.250
O 0.965 1.313 0.085
O 0.616 -0.633 1.162
C 1.763 -0.337 1.973
H -1.037 1.963 -1.351
H -2.540 0.912 -1.594
H -1.207 -1.832 0.166
H 1.613 0.602 2.497
H 1.844 -1.161 2.672
H 2.651 -0.265 1.351

Bond lengths, start to saddle to product (Å; atoms in order): S3-H12 1.34, 2.47, 3.82; C1-C4 2.46, 1.94, 1.52; O5-H12 2.16, 0.98, 0.96


C[C@@H](S)[C@]1(C)C=N1 → [C-]#[N+][C@H](C)[C@@H](C)S

Start (Å)
C -0.918 -1.304 -0.677
C -0.871 -0.017 0.129
S -1.082 -0.316 1.921
C 0.428 0.742 -0.041
C 1.709 -0.039 0.095
C 0.419 2.187 0.054
N 0.397 1.818 -1.148
H -0.719 -1.090 -1.728
H -0.184 -2.022 -0.316
H -1.904 -1.763 -0.602
H -1.676 0.645 -0.188
H -2.219 -1.014 1.823
H 1.827 -0.728 -0.740
H 1.710 -0.620 1.018
H 2.566 0.630 0.106
H 0.435 3.104 0.622

Saddle point (Å), 40.9 kcal/mol above the start
C -1.000 -1.262 -0.727
C -0.862 0.018 0.093
S -0.996 -0.293 1.890
C 0.455 0.689 -0.179
C 1.753 0.045 0.194
C 0.422 2.432 -0.243
N 0.471 1.634 -1.246
H -0.908 -1.028 -1.788
H -0.229 -1.979 -0.452
H -1.971 -1.722 -0.556
H -1.649 0.718 -0.183
H -2.209 -0.857 1.854
H 2.068 -0.647 -0.591
H 1.677 -0.507 1.131
H 2.530 0.801 0.290
H 0.363 2.170 0.841

Product (Å), -19.8 kcal/mol from the start
C -0.976 -0.799 -0.947
C -0.863 0.026 0.323
S -0.989 -1.000 1.828
C 0.455 0.808 0.438
C 1.714 -0.040 0.328
C 0.466 2.597 -1.451
N 0.467 1.810 -0.584
H -0.816 -0.170 -1.824
H -0.254 -1.613 -0.953
H -1.971 -1.233 -1.020
H -1.667 0.760 0.360
H -2.182 -1.526 1.529
H 1.778 -0.506 -0.652
H 1.708 -0.818 1.088
H 2.592 0.585 0.470
H 0.452 1.333 1.394

Changing bonds at start, saddle and product (Å; atoms numbered as listed): C4-C6 1.45, 1.75, 2.60; C6-H16 1.08, 1.12, 3.11; C4-H16 2.45, 1.80, 1.09